[1,6] hydrogen shift, calculated (electronic energies, gas phase; closed-shell steps only; from a machine-learned potential, ±3 kJ/mol)

(reaction energy, barrier; kJ/mol)
C=NC(C)(C=C=C(O)F)NO → C=[NH+]C(C)(C=C=C([O-])F)NO: +55, 73
SC#CC[C@@]12C[C@@H]1OC=N2 → [S-]C#CC[C@@]12C[C@@H]1OC=[NH+]2: +107, 123
C=C(C#CNO)C(C)(C)SC → CSC(C)(C)C(C)=C=C=[NH+][O-]: +31, 224
CC1=NN(C)CC(N)=C=N1 → CC1=N[C]C(=N)CN(C)N1: +72, 236